Computed reactions and their energies (gas phase, electronic energies; relative to separate molecules; from a machine-learned potential, ±3 kJ/mol)

Reactions of C=C(/N=C\O)/C(C)=C\C

| product | reaction energy (kJ/mol) | kind |
|---|---|---|
| C=C1N(C=O)C1(C)CC | +63 |  |

Reactions of CP1(=O)NC=CO1.O=C1NN=C1F

| product | reaction energy (kJ/mol) | kind |
|---|---|---|
| CP1(=O)N=CC(C2(O)NN=C2F)O1 | -73 | addition |